Calculated reactions, lowest barriers found (gas phase, no zero-point energy; reactants and products apart; closed-shell steps only)

Reactions of CN1CC=C(O)CC1=O
- C[N+]1=C(O)CC([O-])=CC1: activation energy 264 ± 3 kJ/mol, energy change 177 ± 3 kJ/mol
- C[NH+]1CC=C(O)C=C1[O-]: activation energy 311 ± 3 kJ/mol, energy change 131 ± 3 kJ/mol
- C=C(O)C1CN(C)C1=O: activation energy 357 ± 3 kJ/mol, energy change 82 ± 3 kJ/mol
- CN1CC=C=CC1=O.O: activation energy 363 ± 3 kJ/mol, energy change 259 ± 3 kJ/mol
- CC(=O)N(C)CC=C=O: activation energy 386 ± 3 kJ/mol, energy change 64 ± 3 kJ/mol

Reactions of CC(O)(S)C(=O)CO
- C[C@@]1(O)S[C@]1(O)CO: activation energy 149 ± 2 kJ/mol, energy change 34 ± 2 kJ/mol
- CC(=S)C(=O)CO.O: activation energy 150 ± 2 kJ/mol, energy change 56 ± 2 kJ/mol
- CC(=O)C(=O)CO.S: activation energy 203 ± 2 kJ/mol, energy change 52 ± 2 kJ/mol
- C[C@@]1(S)O[C@]1(O)CO: activation energy 230 ± 2 kJ/mol, energy change 81 ± 2 kJ/mol
- CC1(O)SC1=O.CO: activation energy 286 ± 2 kJ/mol, energy change 122 ± 2 kJ/mol
- CC(O)(S)/C(O)=C\O: activation energy 321 ± 2 kJ/mol, energy change 63 ± 2 kJ/mol

Reactions of C1NNCON1.C=C(S)P(C)O
- CP(O)C(S)CN1CNNCO1: activation energy 178 ± 4 kJ/mol, energy change -69 ± 4 kJ/mol
- CP(O)C(S)CN1CNOCN1: activation energy 186 ± 4 kJ/mol, energy change -42 ± 4 kJ/mol
- CP(O)C(C)(S)N1CNNCO1: activation energy 205 ± 9 kJ/mol, energy change -47 ± 4 kJ/mol

Reactions of C=C(C)[C@@](C)(O)[C@@H](N)CC
- CC(C)=C(C)O.CCC=N: activation energy 219 ± 3 kJ/mol, energy change 70 ± 3 kJ/mol
- C/C=C\N.CC(C)=C(C)O: activation energy 247 ± 3 kJ/mol, energy change 78 ± 3 kJ/mol
- C=C(C)C(=C)C(N)CC.O: activation energy 296 ± 3 kJ/mol, energy change 65 ± 3 kJ/mol
- C=C(C)C(C)(O)/C=C/C.N: activation energy 306 ± 3 kJ/mol, energy change 68 ± 3 kJ/mol
- CC[C@@H]1NC(C)(C)[C@@]1(C)O: activation energy 315 ± 3 kJ/mol, energy change 12 ± 3 kJ/mol
- C.C=C(C)C(=O)C(N)CC: activation energy 360 ± 3 kJ/mol, energy change 30 ± 3 kJ/mol
- C=C(C)C(C)=O.CCCN: activation energy 383 ± 3 kJ/mol, energy change 44 ± 3 kJ/mol
- C[C@@H]1[C@H](N)[C@](C)(O)C1(C)C: activation energy 405 ± 3 kJ/mol, energy change 2 ± 3 kJ/mol
- C=C(C)C(C)O.CCC=N: activation energy 411 ± 3 kJ/mol, energy change 85 ± 3 kJ/mol

Reactions of BNC1=C(F)OC(C)C1
- BN[C@@]1(C(=O)F)C[C@H]1C: activation energy 191 ± 9 kJ/mol, energy change -37 ± 3 kJ/mol
- BN=C=C(F)OC(C)C: activation energy 491 ± 3 kJ/mol, energy change 161 ± 3 kJ/mol

Reactions of C[C@@H]1CCC[C@H](O)O1
- CC(O)CCCC=O: activation energy 196 ± 1 kJ/mol, energy change 44 ± 1 kJ/mol
- CCCC(C)OC=O: activation energy 354 ± 1 kJ/mol, energy change -12 ± 1 kJ/mol

Reactions of C=C(O)/C(CC=N)=N\CC
- CC/N=C1/CC(N)CC1=O: activation energy 158 ± 3 kJ/mol, energy change -94 ± 3 kJ/mol

Reactions of CC/C(S)=C(F)/C(O)=C\O
- CCC(=S)/C(F)=C(/O)CO: activation energy 87 ± 3 kJ/mol, energy change -29 ± 3 kJ/mol

Reactions of CNCC1=CCC1
- C=CC(=C)CNC: activation energy 149 ± 2 kJ/mol, energy change -40 ± 2 kJ/mol
- CN1CC12CCC2: activation energy 328 ± 2 kJ/mol, energy change 24 ± 2 kJ/mol
- C1CC2(C1)CNC2: activation energy 410 ± 2 kJ/mol, energy change 1 ± 2 kJ/mol

Reactions of C=NC(C)(Cl)CC#CC
- C=C=C(C)C/N=C(/C)Cl: activation energy 132 ± 3 kJ/mol, energy change -15 ± 3 kJ/mol
- C=NC(=C)CC#CC.Cl: activation energy 159 ± 3 kJ/mol, energy change 91 ± 3 kJ/mol
- CC1=C=CC(C)(Cl)NC1: activation energy 259 ± 3 kJ/mol, energy change 50 ± 3 kJ/mol
- C=C=CC.C=NC(=C)Cl: activation energy 268 ± 3 kJ/mol, energy change 121 ± 3 kJ/mol
- CC1=C2CC(C)(Cl)N2C1: activation energy 357 ± 3 kJ/mol, energy change 102 ± 3 kJ/mol

Reactions of C=C1CCC2=C1C(C)O2
- C=C1CCC(=O)/C1=C/C: activation energy 79 ± 2 kJ/mol, energy change -175 ± 2 kJ/mol
- CC1=C2C(=[O+][C-]2C)CC1: activation energy 337 ± 2 kJ/mol, energy change 192 ± 9 kJ/mol

Reactions of C=COC#CC(=O)CN
- C#C.NCC(=O)C=C=O: activation energy 177 ± 3 kJ/mol, energy change -22 ± 3 kJ/mol
- NCC1=C=C2OC2CO1: activation energy 244 ± 3 kJ/mol, energy change 184 ± 3 kJ/mol
- NCC(=O)C#CCC=O: activation energy 244 ± 3 kJ/mol, energy change -100 ± 3 kJ/mol